Easiest calculated reactions found for Clc1ccco1, by partner (gas phase, electronic energies; reactants and products apart; ±3 kJ/mol)

| partner | products | barrier (kJ/mol) | reaction energy (kJ/mol) |
|---|---|---|---|
| borane | BC1CC=C(Cl)O1 | -1 | -66 |
| pyridine | ClC1=C[C@@H]2[C@@H]3C=C[C@@H](N=C3)[C@@H]2O1 | 142 | +29 |
| 2-methoxybutadiene | C=C[C@@]1(OC)C[C@]2(Cl)C=C[C@H]1O2 | 123 | -35 |
| nitrone | CN1C[C@@]2(Cl)OC=C[C@H]2O1 | 69 | -87 |
| dimethylamine | CN(C)c1ccco1.Cl | 133 | -45 |
| isoprene | C=C(C)[C@@H]1C[C@@H]2C=C[C@@]1(Cl)O2 | 93 | -50 |
| hydrogen chloride | ClC1(Cl)C=CCO1 | 121 | -5 |
| hydroxyborane | OBC1CC=C(Cl)O1 | 112 | -61 |
| ozone | ClC1=C[C@@H]2OOO[C@@H]2O1 | 20 | -201 |
| ammonia | Cl.Nc1ccco1 | 182 | -20 |
| formic acid | O[C@@H]1O[C@@]2(Cl)C=C[C@@H]1O2 | 152 | +62 |
| hydrogen cyanide | Cl[C@@]12C=C[C@@H](N=C1)O2 | 133 | +53 |